Easiest computed reactions found for Fc1ccc(CCl)cc1, by partner (gas phase, electronic energies; relative to separate molecules; ±0.8 kcal/mol)

- phosphaethene → F[C@@]12C=C[C@@](CCl)(C=C1)PC2 (barrier 18.0 kcal/mol, reaction energy -9.2 kcal/mol)
- dimethylborane → CB(C)C1(F)C=CC(CCl)=CC1 (barrier 28.3 kcal/mol, reaction energy 1.2 kcal/mol)
- vinyl alcohol → O[C@H]1C[C@@]2(CCl)C=C[C@]1(F)C=C2 (barrier 36.6 kcal/mol, reaction energy 0.0 kcal/mol)
- methyl vinyl ether → CO[C@H]1C[C@@]2(CCl)C=C[C@]1(F)C=C2 (barrier 38.1 kcal/mol, reaction energy 2.3 kcal/mol)
- furan → F[C@@]12C=C[C@@](CCl)(C=C1)[C@H]1C=CO[C@H]12 (barrier 40.1 kcal/mol, reaction energy 13.6 kcal/mol)
- pyrrole → F[C@@]12C=C[C@@](CCl)(C=C1)[C@H]1C=CN[C@H]12 (barrier 43.0 kcal/mol, reaction energy 21.0 kcal/mol)
- hydrogen cyanide → F[C@@]12C=C[C@@](CCl)(C=C1)N=C2 (barrier 43.3 kcal/mol, reaction energy 21.8 kcal/mol)
- hydroxyborane → OB[C@@]1(CCl)C=C[C@H](F)C=C1 (barrier 44.5 kcal/mol, reaction energy 1.1 kcal/mol)